Computed reactions, easiest found (gas phase, electronic energies; relative to separate molecules; products apart, ions in contact; closed-shell steps only)

product, barrier, reaction energy (eV)

Reactions of CC1(CN)NCC(Cl)=CO1
C/C(CN)=N/C/C(Cl)=C\O	1.81 ± 0.03	+0.56 ± 0.03
C/C(CN)=N/CC(Cl)C=O	2.38 ± 0.03	+0.36 ± 0.03
C/C(=C/N)NC/C(Cl)=C\O	3.36 ± 0.03	+0.54 ± 0.03
C.NCC1=NCC(Cl)=CO1	4.34 ± 0.03	+0.57 ± 0.03


Reactions of S=C1SN=C1S.SCSCBr
S=C(SCSCBr)/C(S)=N\S	1.08 ± 0.03	-1.06 ± 0.03


Reactions of ONCC=C=S
SC1=CCNO1	1.52 ± 0.02	-0.47 ± 0.02
O=[NH+]C/C=C/[S-]	1.57 ± 0.02	+0.91 ± 0.09
C#CS.C=NO	1.78 ± 0.02	+1.23 ± 0.02
S=C1CCNO1	2.51 ± 0.02	-1.06 ± 0.02
ONCC#CS	2.60 ± 0.02	+0.62 ± 0.02
N=CC=C=S.O	2.65 ± 0.02	-1.23 ± 0.02
OCNC=C=S	2.90 ± 0.09	-1.17 ± 0.02


Reactions of CCC(Cl)=C=O.COCC(F)=S
CC[C@](Cl)(C#[O+])[C@@](F)([S-])COC	0.96 ± 0.04	+0.94 ± 0.10
CCC(F)(Cl)[C]OC(=S)COC	3.06 ± 0.04	+1.71 ± 0.04


Reactions of [BH3-]/[O+]=C(C)\C=C\CC(=O)O
BO/C(C)=C\CCC(=O)O	0.63 ± 0.03	-1.49 ± 0.03
O=C=O.[BH3-]/[O+]=C(/C)CC=C	2.07 ± 0.03	-0.08 ± 0.03
[BH3-][OH+]C(=C)/C=C/CC(=O)O	3.05 ± 0.03	+0.76 ± 0.03


Reactions of CP(F)C(=O)CN
CP(F)C1(O)CN1	2.58 ± 0.02	+0.84 ± 0.02
C=PC(=O)CN.F	2.92 ± 0.02	+1.77 ± 0.02
CP(F)/C(O)=C\N	2.97 ± 0.02	+0.36 ± 0.02
CP(F)CN.[C-]#[O+]	2.99 ± 0.09	+0.10 ± 0.02


Reactions of CC1=C(NO)N(Cl)O1.COC(C)N=O
CO/C(C)=N/O[C@]1(C)ON(Cl)[C@H]1NO	1.08 ± 0.04	-2.32 ± 0.04


Reactions of BCC(=O)CF.C/N=C(/S)N=N
B/C=C(/[O-])CF.C/[NH+]=C(/S)N=N	0.70 ± 0.04	+0.50 ± 0.04